Isomers by computed energy, kcal/mol (gas phase, no zero-point energy; best shapes found; machine-learned potential)

isomer,energy
CCCC(O)C(C)=S=S,0.0
C=C(SS)C(O)CCC,0.7 ± 0.6
CCC[C@H]1O[C@]1(C)SS,7.5 ± 0.6

---

isomer,energy
CC1CNCN(C)N1C,0.0
C=C(C)N(C)N(C)CN,6.3 ± 0.6
C=C([CH2-])[NH+](C)N(C)CN,66.6 ± 0.6

---

isomer,energy
CNC=P,0.0
C/N=C/P,5.8 ± 0.3
CN1CP1,8.5 ± 0.3
C=[NH+][CH-]P,30.6 ± 0.3

---

isomer,energy
C#C/N=C(/NC)C(C)=N,0.0
C#C/N=C(\NC)C(C)=N,1.1 ± 0.7
C#CN1NC(C)=C1NC,56.4 ± 0.7
C#C[N-]NC(C)=C=[NH+]C,73.3 ± 0.8
C#CN1[N-]C(C)/C1=[NH+]\C,80.0 ± 0.7